Loss of hydrogen bromide: 6 computed examples (gas phase, no zero-point energy; products apart; closed-shell steps only)

barrier, reaction energy in kcal/mol
C=C(Br)C1(C)C=NC1 → Br.C#CC1(C)C=NC1: 65 ± 1, 33 ± 1
BrC1CC=C[SiH2]1 → Br.C1=C[SiH]=CC1: 65 ± 3, 38 ± 1
C=C(O)C(Br)=C=C(C)C → Br.C=C(C)C#CC(=C)O: 47 ± 1, 20 ± 1
CS[C@]1(N)ON(Br)[C@H]1F → Br.CSC(=N)C(F)N=O: 13 ± 1, -1 ± 1
C[C@H]1C[C@]1(Br)[C@H]1C=CO1 → Br.C[C@H]1C=C1[C@H]1C=CO1: 71 ± 1, 45 ± 1
O[C@H]1C[C@@]1(O)Br → Br.C=C(O)C=O: 27 ± 1, -10 ± 1